Computed barriers and reaction energies (gas phase, electronic energies; products apart)

O=[C:1]1[SiH2:2]C=[C:3]1O>>O[C:3]1=C[SiH2:2]1.[O+]#[C-:1]
broken C1-Si2, C1-C3; formed Si2-C3
barrier 50.7 ± 0.4 kcal/mol; energy change 27.6 ± 0.4 kcal/mol

O=[C:1]1C(O)=C[SiH2:2]1>>O=[CH:1]C(=[OH+])C=[SiH-:2]
broken C1-Si2, Si2-H3; formed C1-H3
barrier 64.7 ± 0.4 kcal/mol; energy change 25.1 ± 0.4 kcal/mol

OC1=[CH:3][SiH2:2]C1=[O:1]>>OC(C1=[SiH:2][O:1]1)=[CH2:3]
broken Si2-C3, Si2-H4; formed O1-Si2, C3-H4
barrier 68.8 ± 0.6 kcal/mol; energy change 27.4 ± 0.4 kcal/mol

O=C1[SiH2][CH:1]=C1[OH:2]>>O=C1[SiH2][CH2:1]C1=[O:2]
broken O2-H3; formed C1-H3
barrier 75.5 ± 0.4 kcal/mol; energy change 6.3 ± 0.4 kcal/mol

OC1=C[SiH2:2]C1=[O:1]>>OC1=C[SiH:2]=C1[OH:1]
broken Si2-H3; formed O1-H3
barrier 88.6 ± 0.4 kcal/mol; energy change 51.5 ± 0.4 kcal/mol

* * *

N/C(=C\O)C([O:2][CH2:1]N)=[S:3]>>N/C(=C\O)C(=[O:2])[S:3][CH2:1]N
broken C1-O2; formed C1-S3
barrier 31.6 ± 0.6 kcal/mol; energy change -6.3 ± 0.6 kcal/mol

N/C([C:3](=S)[O:2][CH2:1]N)=[CH:4]\O>>NC(=[C:3]=S)[CH2:4]O.N[CH:1]=[O:2]
broken C1-H5, O2-C3; formed C4-H5
barrier 63.9 ± 0.7 kcal/mol; energy change 26.0 ± 0.6 kcal/mol

* * *

CC[C@:1]12C[C@H:2]1[CH2:3][O:4]C(Br)=N2>>CC/[C:1](C[CH:2]=[CH2:3])=N\C(Br)=[O:4]
broken C1-C2, C3-O4
barrier 28.2 ± 0.7 kcal/mol; energy change -12.2 ± 0.7 kcal/mol

CC[C@:1]12C[C@H:2]1[CH2:3][O:4]C(Br)=N2>>CC/[C:1](C[CH:2]=[CH2:3])=N/C(Br)=[O:4]
broken C1-C2, C3-O4
barrier 31.2 ± 0.7 kcal/mol; energy change -12.7 ± 0.7 kcal/mol

CC[C@@:1]12N=[C:4](Br)OC[C@@H:3]1[CH2:2]2>>CC[C:1]1=N[CH:4](Br)OC[CH:3]=[CH:2]1
broken C1-C3, C2-H5; formed C4-H5
barrier 58.6 ± 0.7 kcal/mol; energy change -1.2 ± 0.7 kcal/mol

* * *

COC([C:2]#[CH:1])/[C:3](C)=C/[SH:4]>>CO[C@@H]1[C:2](=[CH2:1])[C@:3]1(C)C=[S:4]
broken S4-H5; formed C1-H5, C2-C3
barrier 41.7 ± 0.6 kcal/mol; energy change 0.3 ± 0.6 kcal/mol

C/C(=C\S)[CH:2](C#[CH:1])[O:3][CH3:4]>>C/C(=C\S)[CH:2]=C=[CH2:1].[O:3]=[CH2:4]
broken C2-O3, C4-H5; formed C1-H5
barrier 46.4 ± 0.6 kcal/mol; energy change 5.8 ± 0.6 kcal/mol

C#C[CH:1](/C(C)=C/[SH:3])[O:2]C>>C#C/[CH:1]=C(/C)C=[S:3].C[OH:2]
broken C1-O2, S3-H4; formed O2-H4
barrier 66.5 ± 0.6 kcal/mol; energy change 6.4 ± 0.6 kcal/mol

CO[CH:2](C#[CH:1])/[C:3](C)=[CH:4]/S>>CO[CH:2]=C=[CH2:1].C[C:3]#[C:4]S
broken C2-C3, C4-H5; formed C1-H5
barrier 71.2 ± 0.6 kcal/mol; energy change 34.9 ± 0.6 kcal/mol

C/C(=C\S)[CH:3]([C:2]#[CH:1])[O:4]C>>C/C(=C\S)[CH:3]1[CH:1]=[C:2]1[O:4]C
broken C3-O4; formed C1-C3, C2-O4
barrier 74.3 ± 2.1 kcal/mol; energy change 14.2 ± 0.6 kcal/mol

* * *

CCO[Si@@H:1](C)[C@@H:2](CC)[Br:3]>>CCO[Si:1](C)([CH2:2]CC)[Br:3]
broken Si1-H4, C2-Br3; formed Si1-Br3, C2-H4
barrier 47.5 ± 0.7 kcal/mol; energy change -39.3 ± 0.6 kcal/mol

CCO[Si@@H:1](C)[C@@H:2](CC)[Br:3]>>CCO/[Si:1](C)=[CH:2]\CC.[BrH:3]
broken Si1-H4, C2-Br3; formed Br3-H4
barrier 69.1 ± 2.2 kcal/mol; energy change 42.7 ± 0.7 kcal/mol

CC[C@@H](Br)[Si@H](C)[O:3][CH2:2][CH3:1]>>CC[C@@H](Br)[Si@H](C)[OH:3].[CH2:1]=[CH2:2]
broken C1-H4, C2-O3; formed O3-H4
barrier 69.4 ± 0.6 kcal/mol; energy change 14.9 ± 0.6 kcal/mol

CCO[Si@@H:1]([CH3:2])[C@H:3](Br)CC>>CCO[SiH:1]=[CH2:2].CC[CH2:3]Br
broken Si1-C3, C2-H4; formed C3-H4
barrier 91.8 ± 0.6 kcal/mol; energy change 54.5 ± 0.6 kcal/mol

C[Si@@H]([C@H](Br)[CH2:3]C)[O:2][CH2:1]C>>C[Si@@H]([C@H](Br)[C@@H:3](C)[CH2:1]C)[OH:2]
broken C1-O2, C3-H4; formed C1-C3, O2-H4
barrier 92.6 ± 0.6 kcal/mol; energy change -10.6 ± 0.6 kcal/mol

* * *

C=C(O)C[S:1][C:2](C)(C)[NH2:3]>>C=C(O)C[SH:1].C[C:2](C)=[NH:3]
broken S1-C2, N3-H4; formed S1-H4
barrier 47.1 ± 0.6 kcal/mol; energy change 15.6 ± 0.6 kcal/mol

CC(N)(SC[C:2](O)=[CH2:1])[CH3:3]>>C[C@]1(N)SC[C@:2](O)([CH3:1])[CH2:3]1
broken C3-H4; formed C1-H4, C2-C3
barrier 64.1 ± 0.6 kcal/mol; energy change -21.1 ± 0.6 kcal/mol

CC(C)(N)SC[C:2](=[CH2:1])[OH:3]>>CC(C)(N)SC[C:2]#[CH:1].[OH2:3]
broken C1-H4, C2-O3; formed O3-H4
barrier 82.7 ± 0.6 kcal/mol; energy change 31.6 ± 0.6 kcal/mol

C=[C:1]([OH:2])[CH2:3]SC(C)(C)N>>C=[C:1]=[O:2].CC(C)(N)S[CH3:3]
broken C1-C3, O2-H4; formed C3-H4
barrier 90.1 ± 0.6 kcal/mol; energy change 16.1 ± 0.6 kcal/mol